Calculated barriers (electronic energies, gas phase; machine-learned potential)

reaction, barrier (kJ/mol)
CC([SiH3])=C=CCl -> CC#CC([SiH3])Cl | 199 ± 2
CC([SiH3])=C=CCl -> CC(=[SiH2])/C=C/Cl | 220 ± 2
CC([SiH3])=C=CCl -> C#CC(C)([SiH3])Cl | 237 ± 2
CC([SiH3])=C=CCl -> C#CC(=C)[SiH3].Cl | 246 ± 2
CC([SiH3])=C=CCl -> C=C([SiH3])/C=C\Cl | 293 ± 2
ClC=C=C1C=NO1 -> C#N.O=C=C=CCl | 108 ± 9
ClC=C=C1C=NO1 -> O=NC=C=C=CCl | 130 ± 2
CC[C@]1(C)CN[C@H]1Cl -> CCC1(C)C=NC1.Cl | 103 ± 2
CC[C@]1(C)CN[C@H]1Cl -> C=C(C)CC.N=CCl | 270 ± 9
CC[C@]1(C)CN[C@H]1Cl -> C=C(CC)CNCCl | 376 ± 2
C=CCOC/C=C/CO -> C=CC=O.C=CCCO | 187 ± 2
C=CCOC/C=C/CO -> C=CC.O=C/C=C/CO | 187 ± 2
C=CCOC/C=C/CO -> OCC1C=COCCC1 | 197 ± 2
C=CCOC/C=C/CO -> C=C=C.OC/C=C/CO | 343 ± 2
C=CCOC/C=C/CO -> C=CCOCC=C.C=O | 382 ± 2
[BH3-]O/C=[O+]\c1ccccc1 -> BOC=O.c1ccccc1 | 139 ± 4
[BH3-]O/C=[O+]\c1ccccc1 -> [BH2-]1OC=[O+]C2=CCC=CC12 | 267 ± 3
C=CCOC(C=C)C(N)=O -> NC(=O)C1=CCCCCO1 | 184 ± 3
C=CCOC(C=C)C(N)=O -> C=CC.C=CC(=O)C(N)=O | 184 ± 3
C=CCOC(C=C)C(N)=O -> C=CCO/C=C/C.N=C=O | 250 ± 3
C=CCOC(C=C)C(N)=O -> C=CC1OCCCNC1=O | 316 ± 3
C=CCOC(C=C)C(N)=O -> C=CCOC1CCNC1=O | 359 ± 3
C=CCOC(C=C)C(N)=O -> C=C1CCC(C(N)=O)OC1 | 449 ± 3
O=C1C(P)=CC1CO -> O=C=C(P)/C=C\CO | 120 ± 2
O=C1C(P)=CC1CO -> O=C=C(P)C/C=C/O | 266 ± 3
O=C(O)NC(O)NS -> NS.O=CNC(=O)O | 174 ± 2
O=C(O)NC(O)NS -> OC1NSC(O)(O)N1 | 182 ± 2
O=C(O)NC(O)NS -> OC(O)=NC(O)NS | 238 ± 2
O=C(O)NC(O)NS -> O.O=C(O)/N=C/NS | 239 ± 2
O=C(O)NC(O)NS -> O.O=C(O)N/C=N/S | 239 ± 3
O=C(O)NC(O)NS -> O.O=C=NC(O)NS | 257 ± 2